Ring closure (ring of 6), calculated (electronic energies, gas phase; closed-shell steps only; ±0.6 kcal/mol)

barrier in kcal/mol
- N#C/C=C\C#CF → FC1=C=CC=C=N1: 30.9
- C=COCC(C)=C=S → CC1=C([S-])CC=[O+]C1: 16.3
- C#CC#CC(=C)Cl → ClC1=C=C=C=CC1: 72.8
- C=C=C=C(N=C)N=O → O=NC1=NCCC#C1: 36.8
- C=C/N=C(/Cl)C(=O)O → OC1=C(Cl)N=CCO1: 34.0
- C#C/C(C=C)=N/C=C → C#CC1=CCCC=N1: 28.8